Computed activation energies (electronic energies, gas phase; relative to separate molecules; closed-shell steps only; ±0.9 kcal/mol)

reactant: CC(C)CC(=O)N=[N+]=[N-].O=[N+]([O-])O
product: CC(C)CC(=O)O[N+](=O)[O-].[N-]=[N+]=N
barrier: 40 kcal/mol